Calculated start, saddle point and product (gas phase, no zero-point energy; ±0.6 kcal/mol)

CC(C)COC(C)(Cl)BN → C=C(BN)OCC(C)C.Cl (loss of hydrogen chloride)

Start (Å)
C 1.407 -1.838 2.347
C 0.810 -1.591 0.968
C -0.374 -2.512 0.709
C 0.407 -0.135 0.855
O -0.098 0.092 -0.459
C -0.254 1.409 -0.860
C -0.968 2.288 0.154
Cl 1.427 2.170 -1.096
B -1.022 1.345 -2.259
N -0.438 1.760 -3.435
H 2.260 -1.187 2.539
H 0.663 -1.660 3.126
H 1.743 -2.870 2.441
H 1.575 -1.775 0.210
H -1.164 -2.328 1.439
H -0.076 -3.557 0.793
H -0.787 -2.350 -0.284
H -0.365 0.094 1.598
H 1.269 0.514 1.030
H -1.934 1.840 0.384
H -1.130 3.279 -0.264
H -0.392 2.397 1.071
H -2.138 0.929 -2.251
H 0.506 2.106 -3.466
H -0.905 1.715 -4.322

Saddle point (Å), 26 kcal/mol above the start
C 1.761 -1.544 2.187
C 0.900 -1.512 0.930
C -0.123 -2.639 0.928
C 0.231 -0.160 0.849
O -0.492 -0.098 -0.418
C -1.085 0.991 -0.766
C -1.094 2.161 0.037
Cl 1.651 2.675 -1.162
B -1.563 1.021 -2.286
N -0.749 1.728 -3.133
H 2.512 -0.755 2.178
H 1.146 -1.423 3.080
H 2.275 -2.501 2.267
H 1.546 -1.606 0.055
H -0.778 -2.560 1.799
H 0.375 -3.606 0.974
H -0.741 -2.618 0.033
H -0.489 -0.024 1.657
H 0.953 0.657 0.834
H -1.818 2.902 -0.277
H -0.022 2.537 -0.370
H -0.991 2.053 1.109
H -2.563 0.473 -2.622
H 0.116 2.162 -2.806
H -0.936 1.819 -4.116

Product (Å), 12 kcal/mol from the start
C 1.471 -1.769 2.417
C 0.785 -1.678 1.059
C -0.332 -2.705 0.935
C 0.260 -0.271 0.863
O -0.290 -0.168 -0.443
C -0.795 1.037 -0.810
C -0.827 2.125 -0.014
Cl 2.059 3.216 -1.597
B -1.375 1.020 -2.274
N -1.201 2.116 -3.104
H 2.280 -1.045 2.506
H 0.757 -1.583 3.220
H 1.889 -2.763 2.569
H 1.525 -1.862 0.275
H -1.087 -2.537 1.706
H 0.057 -3.713 1.064
H -0.818 -2.643 -0.036
H -0.516 -0.046 1.603
H 1.066 0.460 0.977
H -1.284 3.026 -0.397
H 1.067 2.645 -0.997
H -0.486 2.138 1.010
H -1.970 0.069 -2.672
H -0.646 2.917 -2.857
H -1.570 2.151 -4.037

Changing bonds at start, saddle and product (Å; atoms numbered as listed): C6-Cl8 1.86, 3.24, 3.68; C7-H21 1.09, 1.21, 2.20; Cl8-H21 2.91, 1.86, 1.29


CC(F)(Cl)N[SiH2]N → C/C(F)=N/[SiH2]N.Cl (loss of hydrogen chloride)

Start (Å)
C -0.471 -1.551 -1.819
C -0.579 -0.610 -0.649
F -1.229 0.530 -1.031
Cl -1.707 -1.394 0.583
N 0.641 -0.235 -0.082
Si 0.932 1.235 0.806
N -0.156 1.610 2.056
H -1.461 -1.785 -2.198
H 0.014 -2.473 -1.506
H 0.123 -1.070 -2.593
H 1.272 -1.009 0.048
H 2.280 0.978 1.337
H 0.902 2.385 -0.105
H -0.359 0.954 2.791
H -0.965 2.171 1.847

Saddle point (Å), 18 kcal/mol above the start
C -0.637 -1.493 -1.752
C -0.256 -0.268 -1.032
F -1.048 0.754 -1.211
Cl -0.891 -1.669 1.426
N 0.809 -0.047 -0.356
Si 0.991 1.280 0.908
N -0.378 1.442 1.850
H -1.694 -1.671 -1.582
H -0.072 -2.338 -1.378
H -0.458 -1.335 -2.818
H 1.282 -0.916 -0.129
H 2.175 0.748 1.586
H 1.269 2.505 0.151
H -0.812 0.569 2.149
H -1.046 2.171 1.670

Product (Å), 3 kcal/mol from the start
C -0.400 -1.252 -2.171
C -0.051 -0.060 -1.356
F 0.128 1.030 -2.149
Cl -0.409 -2.608 1.436
N 0.080 0.018 -0.120
Si 0.487 1.422 0.861
N -0.044 1.229 2.460
H -1.316 -1.052 -2.723
H -0.532 -2.116 -1.530
H 0.389 -1.438 -2.896
H -0.208 -1.477 0.787
H 1.954 1.488 0.832
H -0.156 2.624 0.313
H 0.302 0.473 3.029
H -0.991 1.455 2.710

Changing bonds at start, saddle and product (Å; atoms numbered as listed): C2-Cl4 1.85, 2.90, 3.80; N5-H11 1.01, 1.02, 1.77; Cl4-H11 3.05, 2.78, 1.32


CCCC(C)OC(=O)Cl → C/C=C/CC.O=C(O)Cl

Start (Å)
C 2.164 -0.164 -1.837
C 1.495 0.096 -0.494
C -0.002 0.324 -0.646
C -0.702 0.696 0.647
C -2.195 0.900 0.500
O -0.408 -0.253 1.727
C -0.792 -1.504 1.570
O -1.363 -2.009 0.656
Cl -0.313 -2.415 2.992
H 3.235 -0.322 -1.722
H 2.019 0.679 -2.513
H 1.742 -1.048 -2.314
H 1.673 -0.749 0.173
H 1.947 0.967 -0.016
H -0.477 -0.556 -1.081
H -0.175 1.153 -1.337
H -0.245 1.599 1.050
H -2.369 1.755 -0.152
H -2.670 0.027 0.062
H -2.650 1.110 1.467

Saddle point (Å), 43 kcal/mol above the start
C 1.932 -0.485 -1.807
C 1.498 0.423 -0.665
C -0.014 0.476 -0.532
C -0.603 0.946 0.647
C -1.980 1.481 0.697
O -1.096 -0.802 1.833
C -0.783 -1.846 1.258
O -0.618 -2.043 0.039
Cl -0.490 -3.268 2.309
H 3.017 -0.510 -1.896
H 1.527 -0.132 -2.756
H 1.576 -1.502 -1.648
H 1.918 0.062 0.276
H 1.891 1.429 -0.821
H -0.368 -0.701 -0.373
H -0.570 0.719 -1.438
H 0.024 1.118 1.512
H -1.915 2.557 0.503
H -2.602 1.035 -0.076
H -2.430 1.332 1.673

Product (Å), 10 kcal/mol from the start
C 1.873 -0.611 -1.736
C 1.583 0.666 -0.949
C 0.116 0.935 -0.815
C -0.516 1.222 0.329
C -1.977 1.520 0.444
O -1.293 -1.147 2.524
C -0.840 -2.017 1.851
O -0.366 -1.918 0.618
Cl -0.710 -3.670 2.393
H 2.945 -0.767 -1.845
H 1.441 -0.553 -2.734
H 1.455 -1.486 -1.239
H 2.037 0.615 0.042
H 2.049 1.509 -1.465
H -0.421 -0.977 0.352
H -0.465 0.909 -1.734
H 0.062 1.257 1.249
H -2.133 2.526 0.833
H -2.470 1.446 -0.525
H -2.458 0.830 1.139

Changing bonds at start, saddle and product (Å; atoms numbered as listed): C3-H15 1.09, 1.24, 2.30; C4-O6 1.47, 2.17, 3.32; O8-H15 2.43, 1.43, 0.98